Loss of ethylene: 13 computed examples (electronic energies, gas phase; products apart; closed-shell steps only)

reaction energy, barrier in kJ/mol
- C#CC[SiH2]CCOC → C#CC[SiH2]OC.C=C: -22 ± 2, 159 ± 2
- CCOC(=S)SC(C)C → C=C.CC(C)SC(=O)S: 60 ± 3, 193 ± 3
- NCC[SiH2]N → C=C.N[SiH2]N: 11 ± 1, 207 ± 2
- CC[SiH2]F → C=C.F[SiH3]: 146 ± 1, 306 ± 1
- NC(=O)[SiH2]CCO → C=C.NC(=O)[SiH2]O: -31 ± 2, 155 ± 2
- C=C/N=C/C(=O)OCC → C=C.C=C/N=C/C(=O)O: 78 ± 3, 293 ± 3
- C=C[SiH2]C → C=C.C=[SiH2]: 223 ± 1, 389 ± 2
- C=C(C=S)C(=S)NCC → C=C.C=C(C=S)C(=N)S: 158 ± 3, 258 ± 3
- CCN1CC(C)C1=N → C=C.CC1CNC1=N: 103 ± 2, 361 ± 2
- CCCOC/N=C\F → C=C.COC/N=C\F: 119 ± 2, 380 ± 9
- CC(C)[SiH2]CCC#N → C=C.[C-]#[N+][SiH2]C(C)C: 100 ± 2, 405 ± 2
- COCC[SiH2]CF → C=C.CO[SiH2]CF: -17 ± 2, 161 ± 2
- C=C(C)[SiH2]CCO → C=C.C=C(C)[SiH2]O: -39 ± 2, 158 ± 2